Calculated reactions, lowest barriers found (gas phase, electronic energies; relative to separate molecules; products apart, ions in contact; closed-shell steps only; machine-learned potential)

{
 "reactant": "CC(Br)N(C)/C=C/O",
 "reactions_kcal_mol": [
  {
   "product": "CC(Br)N(C)CC=O",
   "barrier": 59.8,
   "reaction_energy": -7.0,
   "error": 0.6,
   "type": "[1,3] hydrogen shift"
  },
  {
   "product": "C/N=C\\CO.C=CBr",
   "barrier": 68.0,
   "reaction_energy": 30.6,
   "error": 0.6
  },
  {
   "product": "C=C[NH+](C)/C=C/O.[Br-]",
   "barrier": 74.2,
   "reaction_energy": 31.9,
   "error": 0.6,
   "type": "loss of bromide"
  },
  {
   "product": "C#CN(C)C(C)Br.O",
   "barrier": 76.4,
   "reaction_energy": 29.8,
   "error": 0.6,
   "type": "loss of water"
  }
 ]
}

{
 "reactant": "C[C@]1(O)C[C@@H]1P",
 "reactions_kcal_mol": [
  {
   "product": "C=CC(C)(O)P",
   "barrier": 59.0,
   "reaction_energy": -3.6,
   "error": 2.1
  },
  {
   "product": "CC(=O)C(C)P",
   "barrier": 69.7,
   "reaction_energy": -22.3,
   "error": 0.4
  }
 ]
}

{
 "reactant": "C/C=C1/CN1.C=C1NC(O)O1",
 "reactions_kcal_mol": [
  {
   "product": "C[C@H](C[C@@H]1N[C@@H](O)O1)C1=NC1",
   "barrier": 37.7,
   "reaction_energy": -24.6,
   "error": 0.8,
   "type": "addition"
  }
 ]
}

{
 "reactant": "N#CC(Br)=C=C(F)Cl",
 "reactions_kcal_mol": [
  {
   "product": "N#CC#CC(F)(Cl)Br",
   "barrier": 49.4,
   "reaction_energy": -0.5,
   "error": 2.1,
   "type": "[1,3] shift of a group"
  },
  {
   "product": "FC(Cl)=C=C1N=C1Br",
   "barrier": 66.3,
   "reaction_energy": 41.5,
   "error": 2.1
  },
  {
   "product": "N#CC(Cl)(Br)C#CF",
   "barrier": 70.0,
   "reaction_energy": 22.7,
   "error": 0.6,
   "type": "[1,3] shift of a group"
  },
  {
   "product": "N#CC(F)(Br)C#CCl",
   "barrier": 74.5,
   "reaction_energy": 10.2,
   "error": 0.6,
   "type": "[1,3] shift of a group"
  },
  {
   "product": "FC#CC(Br)=C=NCl",
   "barrier": 78.2,
   "reaction_energy": 59.5,
   "error": 2.1,
   "type": "[1,5] shift of a group"
  }
 ]
}

{
 "reactant": "C#C/N=C/SC.OCOC=S",
 "reactions_kcal_mol": [
  {
   "product": "CS[C@H]1N=C=C[C@@H](OCO)S1",
   "barrier": 24.8,
   "reaction_energy": -3.7,
   "error": 0.8,
   "type": "[4+2] cycloaddition"
  }
 ]
}

{
 "reactant": "CO/C=[O+]/C(F)(F)F",
 "reactions_kcal_mol": [
  {
   "product": "C/[O+]=C/F.O=C(F)F",
   "barrier": 47.6,
   "reaction_energy": 6.9,
   "error": 0.6
  },
  {
   "product": "C[O+](C=O)C(F)(F)F",
   "barrier": 50.1,
   "reaction_energy": 20.2,
   "error": 0.6,
   "type": "[1,3] shift of a group"
  },
  {
   "product": "C[OH+][C]OC(F)(F)F",
   "barrier": 90.3,
   "reaction_energy": 58.1,
   "error": 0.6,
   "type": "[1,2] hydrogen shift"
  }
 ]
}